Lowest calculated barriers found (gas phase, no zero-point energy; reactants and products apart; machine-learned potential)

reactant: CBC.O=C=CCC=O
product: CB(C)O/C=C\CC=O
reaction energy: -56.5 ± 0.6 kcal/mol
barrier: 9.5 ± 0.6 kcal/mol

reactant: CBC.O=C=CCC=O
product: CBCC(=O)CCC=O
reaction energy: -28.3 ± 0.6 kcal/mol
barrier: 56.6 ± 0.6 kcal/mol

---

reactant: CC(=C=O)C(C)C.CCO
product: CCOC(=O)C(C)C(C)C
reaction energy: -42.0 ± 0.4 kcal/mol
barrier: 42.1 ± 0.4 kcal/mol

reactant: CC(=C=O)C(C)C.CCO
product: C.C/C=C(\C)C(=O)OCC
reaction energy: -24.3 ± 0.4 kcal/mol
barrier: 59.4 ± 0.4 kcal/mol

reactant: CC(=C=O)C(C)C.CCO
product: CCOC(C)C(C)C.[C-]#[O+]
reaction energy: -16.9 ± 0.4 kcal/mol
barrier: 60.5 ± 0.4 kcal/mol

reactant: CC(=C=O)C(C)C.CCO
product: CCCC(=C=O)C(C)C.O
reaction energy: -11.7 ± 0.4 kcal/mol
barrier: 91.8 ± 2.1 kcal/mol

reactant: CC(=C=O)C(C)C.CCO
product: CCC(=O)C(C)(O)C(C)C
reaction energy: -35.8 ± 0.4 kcal/mol
barrier: 95.1 ± 0.5 kcal/mol

---

reactant: CC([SiH3])=C=O.CCO
product: CCO/C(O)=C(/C)[SiH3]
reaction energy: -9.3 ± 0.6 kcal/mol
barrier: 32.1 ± 0.6 kcal/mol

reactant: CC([SiH3])=C=O.CCO
product: CCO/C(O)=C(\C)[SiH3]
reaction energy: -8.1 ± 0.6 kcal/mol
barrier: 33.2 ± 0.6 kcal/mol

reactant: CC([SiH3])=C=O.CCO
product: CCOC(=O)C(C)[SiH3]
reaction energy: -34.5 ± 0.6 kcal/mol
barrier: 38.1 ± 0.6 kcal/mol

reactant: CC([SiH3])=C=O.CCO
product: C=C.CC([SiH3])=C(O)O
reaction energy: 5.4 ± 0.6 kcal/mol
barrier: 55.1 ± 0.6 kcal/mol

reactant: CC([SiH3])=C=O.CCO
product: CC1=C(O)[SiH2]1.CCO
reaction energy: 24.9 ± 0.6 kcal/mol
barrier: 69.7 ± 0.6 kcal/mol